Easiest reactions found, calculated (gas phase, no zero-point energy; ±0.6 kcal/mol)

CC(=O)[Si@@H]1C[C@@]1(N)CF

| product | barrier (kcal/mol) | reaction energy (kcal/mol) |
|---|---|---|
| C/C([O-])=[SiH]/CC(=[NH2+])CF | 13 | +4 |
| C=C(N)C[SiH](F)C(C)=O | 24 | -69 |
| C/C(O)=[Si]1\CC1(N)CF | 49 | +32 |
| C[C@@]1(O)N[C@@]2(CF)C[Si@H]21 | 50 | +16 |
| C=C(O)[Si@@H]1C[C@@]1(N)CF | 67 | +3 |